Easiest reactions found, calculated (gas phase, no zero-point energy; relative to separate molecules; machine-learned potential, ±0.8 kcal/mol)

{"reactant": "C#CC(O)(O)S.NC1=CC1O", "reactions_kcal_mol": [{"product": "C#C[C@@](O)(S)O[C@]1(N)C[C@H]1O", "reaction_energy": -33, "barrier": 28, "type": "addition"}, {"product": "C=C(OC1C=C1N)C(O)(O)S", "reaction_energy": -40, "barrier": 43, "type": "addition"}]}